Isomers by computed energy, kJ/mol (gas phase, electronic energies; best shapes found)

| isomer | energy |
|---|---|
| CC=C=NC(C)=O | 0 |
| CC#CNC(C)=O | 16 ± 2 |
| Cc1[c-][nH+]c(C)o1 | 84 ± 2 |
| CC#COC(C)=N | 103 ± 2 |
| C=C(O)NC#CC | 111 ± 2 |

| isomer | energy |
|---|---|
| CS(=O)(=O)CC#CON=O | 0 |
| CS(=O)(=O)CC#C[N+](=O)[O-] | 38 ± 3 |
| CS(=O)([O-])=CC#C[N+](=O)O | 106 ± 3 |
| CS(=O)(O)=CC#C[N+](=O)[O-] | 171 ± 3 |

| isomer | energy |
|---|---|
| CC(C)(Br)N=C=O | 0 |
| C=C(C)NC(=O)Br | 16 ± 2 |
| CC(C)=NC(=O)Br | 27 ± 2 |

| isomer | energy |
|---|---|
| C=C=CC1COCO1 | 0 |
| C=C=CC(=C)OCO | 8 ± 1 |
| C=C=C=CCOCO | 67 ± 1 |

| isomer | energy |
|---|---|
| C=C(/C=C(\S)C(=O)Cl)CC | 0 |
| C=C(/C=C1\SC1(O)Cl)CC | 107 ± 3 |
| CCC1=C[C@]2(C1)S[C@@]2(O)Cl | 110 ± 3 |

| isomer | energy |
|---|---|
| O=C1C=CCS1 | 0 |
| O=C1S[C@H]2C[C@@H]12 | 119 ± 2 |
| C=CC1SC1=O | 134 ± 2 |
| O=C=CC1CS1 | 137 ± 2 |
| O=C=CCC=S | 146 ± 2 |
| O=C1[C@H]2[C@@H](S)[C@@H]12 | 246 ± 2 |
| OC1=C2CC2S1 | 359 ± 2 |